Lowest calculated barriers found (gas phase, no zero-point energy; products apart)

{
  "reactant": "C=CC1CN1c1ccccc1",
  "reactions_ev": [
    {
      "product": "C/C=C\\C=N\\c1ccccc1",
      "reaction_energy": -0.88,
      "barrier": 2.2,
      "error": 0.09
    },
    {
      "product": "C=C=CC/N=C1/C=CC=CC1",
      "reaction_energy": 1.19,
      "barrier": 2.43,
      "error": 0.03
    },
    {
      "product": "C=CC1CN=C2C=CC1C=C2",
      "reaction_energy": 2.13,
      "barrier": 3.52,
      "error": 0.09,
      "type": "[1,5] shift of a group"
    },
    {
      "product": "C1=C[C@@H]2C[C@@H]3[C@H]1C=C2N1C[C@@H]31",
      "reaction_energy": 3.31,
      "barrier": 3.99,
      "error": 0.04
    }
  ]
}

* * *

{
  "reactant": "N#CC1(ON)C=CCOC1=O",
  "reactions_ev": [
    {
      "product": "N#CC1=C(O)OCC=C1.N=O",
      "reaction_energy": 1.27,
      "barrier": 1.57,
      "error": 0.03
    },
    {
      "product": "C=C/C=C(\\C#N)ON.O=C=O",
      "reaction_energy": -0.58,
      "barrier": 1.73,
      "error": 0.03,
      "type": "retro-[4+2] cycloaddition"
    },
    {
      "product": "N#CC1=CCCOC1=O.N=O",
      "reaction_energy": 0.62,
      "barrier": 1.78,
      "error": 0.03
    },
    {
      "product": "NOc1cccoc1=O.[C-]#[NH+]",
      "reaction_energy": 0.88,
      "barrier": 2.08,
      "error": 0.04
    },
    {
      "product": "N#CC(=O)/C=C\\COC(N)=O",
      "reaction_energy": -2.3,
      "barrier": 2.29,
      "error": 0.03
    }
  ]
}